Calculated reaction energies (gas phase, electronic energies; products apart; closed-shell steps only; from a machine-learned potential, ±0.5 kcal/mol)

CCN(C)C(N)(F)OC

| product | reaction energy (kcal/mol) |
|---|---|
| CCN(C)C(=N)OC.F | 5 |
| CCN(C)C(=N)F.CO | 12 |
| CCNC.COC(=N)F | 16 |
| CCN(C)C(N)=O.CF | -8 |


C[C@H]1C[C@H]1CCBr

| product | reaction energy (kcal/mol) |
|---|---|
| C=C(CC)CCBr | -7 |
| CC(C)/C=C/CBr | -8 |


CC1=CC(PO)C1

| product | reaction energy (kcal/mol) |
|---|---|
| C=C(C)/C=C\PO | -6 |
| C[C@@]12C[C@@H](C1)P2O | -1 |


NC/C(O)=C(\F)Cl

| product | reaction energy (kcal/mol) |
|---|---|
| NCC(=O)C(F)Cl | -9 |
| NC=C=C(F)Cl.O | 26 |
| C=N.O/C=C(/F)Cl | 27 |
| CN.O=C=C(F)Cl | 39 |
| N=C/C(O)=C(\F)Cl.[H][H] | 30 |